Easiest reactions found, calculated (gas phase, no zero-point energy; products apart; closed-shell steps only; from a machine-learned potential)

Reactions of O=CC(COC(F)(F)F)Cc1ccccc1
→ C=C(C=O)Cc1ccccc1.OC(F)(F)F: barrier 273 ± 5 kJ/mol   ΔE 39 ± 5 kJ/mol
Reactions of CC(=O)C(C=O)CC#N
→ C=C=O.N#CC/C=C/O: barrier 231 ± 3 kJ/mol   ΔE 145 ± 3 kJ/mol
→ C/C(O)=C(/C=O)CC#N: barrier 245 ± 3 kJ/mol   ΔE -15 ± 3 kJ/mol
→ C=C1O[C@H](O)[C@H]1CC#N: barrier 255 ± 3 kJ/mol   ΔE 90 ± 3 kJ/mol
→ C=C(O)C(C=O)CC#N: barrier 298 ± 3 kJ/mol   ΔE 47 ± 3 kJ/mol
→ C=C1OC(=N)CC1C=O: barrier 317 ± 3 kJ/mol   ΔE 32 ± 3 kJ/mol
→ CC(=O)C1(C=O)CC1=N: barrier 334 ± 3 kJ/mol   ΔE 141 ± 3 kJ/mol
→ CC(=O)[C@H]1C=C=N[C@@H]1O: barrier 358 ± 3 kJ/mol   ΔE 328 ± 9 kJ/mol
Reactions of C#CCCC(C=O)C=O
→ C=C(C=O)C=O.C=C=C: barrier 192 ± 8 kJ/mol   ΔE 86 ± 2 kJ/mol
→ O=C[C@H]1CC=C=C[C@@H]1O: barrier 227 ± 2 kJ/mol   ΔE 62 ± 2 kJ/mol
→ O=C[C@H]1CC=C=C[C@H]1O: barrier 230 ± 2 kJ/mol   ΔE 61 ± 2 kJ/mol
→ O=CC1CC=C=COC1: barrier 250 ± 2 kJ/mol   ΔE 56 ± 2 kJ/mol
→ C#CCC/C(C=O)=C/O: barrier 263 ± 2 kJ/mol   ΔE -22 ± 2 kJ/mol
→ O=C[C@H]1CCC2=CO[C@@H]21: barrier 280 ± 2 kJ/mol   ΔE 27 ± 2 kJ/mol
Reactions of COc1ccc(C(C=O)CC2CC2)cc1
→ C=C(C)CC(C=O)c1ccc(OC)cc1: barrier 304 ± 9 kJ/mol   ΔE -31 ± 3 kJ/mol
Reactions of CC(C=O)c1ccncc1
→ C/C(=C\O)c1ccncc1: barrier 289 ± 3 kJ/mol   ΔE 20 ± 3 kJ/mol
→ C=Cc1ccncc1.C=O: barrier 330 ± 3 kJ/mol   ΔE 125 ± 3 kJ/mol
→ C[C@H]1C2=C[C@@H]3N=C[C@H]2[C@H]1O3: barrier 344 ± 3 kJ/mol   ΔE 314 ± 3 kJ/mol
→ C/C(C=O)=C1\C=CN=CC1: barrier 375 ± 3 kJ/mol   ΔE 104 ± 3 kJ/mol
Reactions of O=CC(Br)CCC(=O)O
→ OC1(O)CCC(Br)=CO1: barrier 198 ± 3 kJ/mol   ΔE 56 ± 3 kJ/mol
→ C=C(Br)C=O.C=C(O)O: barrier 263 ± 3 kJ/mol   ΔE 214 ± 3 kJ/mol
→ O=C1O[C@H](O)CC[C@H]1Br: barrier 271 ± 3 kJ/mol   ΔE 4 ± 3 kJ/mol
→ O=C(O)CC/C(Br)=C\O: barrier 304 ± 3 kJ/mol   ΔE 21 ± 3 kJ/mol
→ O=CCC(Br)CC(=O)O: barrier 308 ± 3 kJ/mol   ΔE 8 ± 3 kJ/mol
→ O=CC(Br)CC=C(O)O: barrier 320 ± 3 kJ/mol   ΔE 96 ± 3 kJ/mol
→ CCC(Br)C=O.O=C=O: barrier 329 ± 3 kJ/mol   ΔE -16 ± 3 kJ/mol
→ O.O=C=CCC(Br)C=O: barrier 340 ± 3 kJ/mol   ΔE 163 ± 3 kJ/mol